Calculated relative energies of isomers, kcal/mol (electronic energies, gas phase; best shapes found; ±0.6 kcal/mol)

CONCC(C)=O ≈ CO/N=C/C(C)O < CON/C=C(\C)O < CON[C@H]1O[C@@H]1C
0, 0, 12, 22

CCC1CCOC1=N < CCC(C#N)CCO < N=C1CCC1CCO < CC[C@H]1[C]N[C@@H](O)C1 < OCCC1[C]NCC1
0, 4, 23, 39, 41